Calculated reactions (gas phase, no zero-point energy; relative to separate molecules; closed-shell steps only)

reaction, barrier (kcal/mol)
CC(=O)OCC(=O)SC[SiH3] -> CC(=O)OCC1O[SiH2]CS1 | 49.4 ± 0.7
CC(=O)OCC(=O)SC[SiH3] -> C=C1OCC(O)(SC[SiH3])O1 | 61.8 ± 0.7
CC(=O)OCC(=O)SC[SiH3] -> CC(=O)OC=C=O.[SiH3]CS | 68.5 ± 0.7
CC(=O)OCC(=O)SC[SiH3] -> C[SiH2]SC(=O)COC(C)=O | 70.8 ± 0.7
CC(=O)OCC(=O)SC[SiH3] -> C=[SiH2].CC(=O)OCC(O)=S | 71.3 ± 0.7
CC(=O)OCC(=O)SC[SiH3] -> C=C=O.O=C(CO)SC[SiH3] | 75.5 ± 0.7
CC(=O)OCC(=O)SC[SiH3] -> C=C(O)OCC(=O)SC[SiH3] | 75.6 ± 0.7
CC(=O)OCC(=O)SC[SiH3] -> C[C]O.O=CC(=O)SC[SiH3] | 99.8 ± 0.7
CC(=O)OCC(=O)SC[SiH3] -> CC(=O)OCC=O.[SiH3]C=S | 121.2 ± 0.7
CN(C)c1ccc[nH]1.O=[O+][O-] -> CN(C)C1(OOO)C=CC=N1 | -5.2 ± 2.1
CCC(C=N)CC -> C=C.CC/C=C/N | 56.6 ± 0.5
CCC(C=N)CC -> CCC(=CN)CC | 71.9 ± 0.5
CCC(C=N)CC -> C#N.CCCCC | 103.1 ± 2.1
N/C=C\OO -> N=CC=O.O | 2.2 ± 0.4